Calculated reaction path (gas phase, electronic energies; ±1.2 kcal/mol)

F[C@@H]1C[C@H]2S[C@@H]12 → FC1CC=C1S

11
reactant, positions in Å
F 0.4 -0.4 2.0
C 0.6 -0.4 0.7
C 0.4 1.0 0.0
C -0.8 0.4 -0.7
S -0.2 -0.9 -1.9
C -0.6 -0.9 -0.1
H 1.6 -0.9 0.5
H 1.2 1.4 -0.5
H 0.1 1.7 0.8
H -1.7 0.9 -1.0
H -1.3 -1.7 0.2

11
transition state, 55.1 kcal/mol above the reactant
F 0.8 -1.0 1.6
C 0.7 -0.4 0.4
C 0.2 1.1 0.4
C -0.7 0.7 -0.7
S -0.4 -2.1 -1.6
C -0.6 -0.8 -0.4
H 1.6 -0.5 -0.1
H 0.9 1.8 0.2
H -0.3 1.3 1.3
H -1.0 1.1 -1.6
H -1.3 -1.1 0.4

11
product, 1.1 kcal/mol relative to the reactant
F 0.3 -0.8 1.8
C 0.6 -0.3 0.5
C 0.5 1.2 0.3
C -0.5 0.9 -0.7
S -1.3 -1.8 -1.2
C -0.5 -0.4 -0.5
H 1.5 -0.8 0.2
H 1.4 1.7 0.0
H 0.1 1.7 1.2
H -1.0 1.5 -1.5
H -1.1 -2.6 -0.2

Bond lengths, start to saddle to product (Å; atoms in order): C4–S5 1.81, 2.91, 2.85; C6–H11 1.08, 1.10, 2.29; S5–H11 2.52, 2.33, 1.34